Loss of formaldehyde, calculated barrier (electronic energies, gas phase; closed-shell steps only; machine-learned potential, ±2 kJ/mol)

barrier in kJ/mol
C#CCCSCO | C#CCCS.C=O | 223
OCCC1=CC1S | C=C1CC1S.C=O | 182
C=C(C)C(=N)C(=C)CO | C=CC(=N)C(=C)C.C=O | 391
COCC(=O)C1=CCC1 | C=C(O)C1=CCC1.C=O | 270
OCCC1=CC1C1CCC1 | C=O.CC1=CC1C1CCC1 | 388
COc1ccc(C2C=C2)cc1 | C1=CC1c1ccccc1.C=O | 448